Reactions found by calculation (gas phase, no zero-point energy; products apart; ±0.6 kcal/mol)

reactant: CN(C#N)C(=C=[NH:2])N=[CH2:1]
product: CN(C#N)/C(C#[N:2])=N/[CH3:1]
bonds: broken N2–H3; formed C1–H3
barrier: 23 kcal/mol
reaction energy: -35 kcal/mol

reactant: CN(C#N)[C:3](=C=[NH:4])[N:2]=[CH2:1]
product: CN(C#N)[C:3]#C[NH2:4].[CH:1]#[N:2]
bonds: broken C1–H5, N2–C3; formed N4–H5
barrier: 48 kcal/mol
reaction energy: 15 kcal/mol